Loss of methylamine, calculated (electronic energies, gas phase; products apart; closed-shell steps only; machine-learned potential)

(reaction energy, barrier; eV)
CNC1(C)CCC=C1[SiH3]>>CC1=C([SiH3])C=CC1.CN  +0.69 ± 0.03  2.10 ± 0.03
CNC(O)(F)C=C=O>>CN.O=C=CC(=O)F  +0.14 ± 0.02  1.66 ± 0.02
CN[C@@H](NS)[C@@H](C)F>>CC(F)/C=N/S.CN  +0.74 ± 0.02  2.10 ± 0.02
CNC(C)C1=C(C)N1>>C/C=C1N=C/1C.CN  -0.15 ± 0.02  2.62 ± 0.09
CCCC(N)(N)CN>>CCCC(=N)N.CN  +0.45 ± 0.02  4.09 ± 0.02
CNC#CC(NC)C(C)C>>CN.CNC#CC=C(C)C  +0.56 ± 0.03  3.20 ± 0.03
COCN(P)CN>>CN.COCN=P  +1.15 ± 0.02  3.06 ± 0.02
CNC1(C)CCC=C1[SiH3]>>C=C1CCC=C1[SiH3].CN  +0.75 ± 0.03  3.08 ± 0.03
C=C/C(CCN)=C(\O)S>>C=CC(=C)C(O)=S.CN  +0.59 ± 0.03  2.68 ± 0.03
CC#CC(O)(CN)CO>>CC#CC(=O)CO.CN  +0.66 ± 0.03  4.06 ± 0.03
CNC(C)C1=C(C)CC1>>C=CC1=C(C)CC1.CN  +0.70 ± 0.03  3.04 ± 0.03